Isomers, calculated energies in kcal/mol (electronic energies, gas phase; best shapes found; from a machine-learned potential)

N/C=C(OCN)/C(F)=N\SO  0.0
NCO[C@@]1(/C(F)=N/S)O[C@H]1N  6.0 ± 2.1
NCO/C(=C(\F)N=S)C(N)O  9.7 ± 2.1

C=CC(C)(CCl)C(=C)C  0.0
C[C@]1(CCl)[C@H]2CC[C@]21C  7.7 ± 0.6
C=C1[C@H](CC)[C@]1(C)CCl  12.9 ± 0.6

N[Si]1(N)C=C(CO)CN1C=S  0.0
N[SiH](N)/C=C1\CNC(=S)OC1  29.6 ± 0.8
N[SiH](N)/C=C(/CO)CN=C=S  36.7 ± 0.8
N[SiH](N)CC1(CN=C=S)CO1  43.7 ± 0.8
N[Si](N)=CC1(CO)CN1C=S  79.1 ± 0.8

CCC1=N/C(=C(/C)F)OC=C1  0.0
C=C(F)C1=NC(CC)C=CO1  0.7 ± 0.8
CC/C(=C/C=O)N=C=C(C)F  24.7 ± 0.8
CCC1=N/C(=C(/C)F)O[C]C1  47.5 ± 0.8

C[C@@H]1CCC[C@H]1F  0.0
C[C@@H]1CCC[C@@H]1F  1.7 ± 0.5
C=CC(F)C(C)C  16.0 ± 0.5
C[C@@H]1C[C@@H](C)C1F  17.2 ± 0.5

C[C@@]12N[C@@H]1S[C@]1(C)O[C@@H]1O2  0.0
CC1=COC(C)(/C=N/O)S1  2.9 ± 0.7
CC1=COC(C)(N=O)CS1  12.1 ± 0.7
CC1=CO[C@@]2(C)[C@@H](S1)N2O  22.0 ± 0.7
CC1=[S+][CH-]C(C)(N=O)OC1  49.9 ± 0.7
CC1=COC(C)([N-]O)C=[S+]1  55.4 ± 2.1
C[C-]1[O+]=C[C@H](C)S[C@H]1N=O  61.5 ± 0.7

CC1=C(O)C(=O)NCO1  0.0
C/C=C(/O)C(=O)NC=O  1.1 ± 0.6
CC1OCNC(=O)C1=O  5.7 ± 0.6
CC1OCN=C(O)C1=O  11.1 ± 0.6
CC(OC=N)C(=O)C=O  21.7 ± 0.6
C=NC(=O)C(=O)C(C)O  22.0 ± 0.6
C=COCNC(O)=C=O  57.8 ± 0.6

C[C@@H]1CS[C@@H](S)C1  0.0
CC1(C)CC(S)S1  11.9 ± 0.5
C=C(C)CC(S)S  17.7 ± 0.5

C[C@H](C(=N)F)[C@@H](C)Cl  0.0
CCC(C)(Cl)C(=N)F  1.8 ± 0.6
CCC(CCl)C(=N)F  2.8 ± 0.6

CN[C@@]1(C)CCO[C@@]1(C)S  0.0
CNC(C)(CCO)C(C)=S  6.0 ± 0.7
C=C(S)C(C)(CCO)NC  13.6 ± 0.7